Calculated reactions and barriers (gas phase, no zero-point energy; reactants and products apart; closed-shell steps only)

reactant: C=C(O)C[N:3]=[CH2:2].ON1CNS[CH2:1]1
product: C=C(O)C[NH:3][CH2:2][CH:1]1SNCN1O
bonds: broken C1-H4; formed C1-C2, H4-N3
barrier: 278 ± 4 kJ/mol
reaction energy: -74 ± 4 kJ/mol

reactant: C=NC[C:2](O)=[CH2:3].ON1CS[NH:1]C1
product: C=NC[CH:2](O)[CH2:3][N:1]1CN(O)CS1
bonds: broken N1-H4; formed N1-C3, H4-C2
barrier: 284 ± 4 kJ/mol
reaction energy: -45 ± 4 kJ/mol

reactant: CN[C:3](C=[CH2:4])(CCl)[NH:2]C=[CH2:1]
product: CN/[C:3](=C/[CH2:4][CH2:1]C=[NH:2])CCl
bonds: broken N2-C3; formed C1-C4
barrier: 170 ± 3 kJ/mol
reaction energy: -40 ± 3 kJ/mol

reactant: CN[C:3](C=[CH2:4])(CCl)[NH:2]C=[CH2:1]
product: CN/[C:3](=C\[CH2:4][CH2:1]C=[NH:2])CCl
bonds: broken N2-C3; formed C1-C4
barrier: 181 ± 3 kJ/mol
reaction energy: -34 ± 3 kJ/mol

reactant: C=C[C:3](NC)([NH:2]C=[CH2:1])[CH2:4]Cl
product: C([CH3:1])=[NH:2].C=C/[C:3](NC)=[CH:4]/Cl
bonds: broken N2-C3, C4-H5; formed C1-H5
barrier: 192 ± 3 kJ/mol
reaction energy: +46 ± 3 kJ/mol

reactant: C=CC(CCl)([NH:1]C=C)[NH:2]C
product: C=CC(CCl)([N-:1]C=C)[NH2+:2]C
bonds: broken N1-H3; formed N2-H3
barrier: 208 ± 3 kJ/mol
reaction energy: +173 ± 3 kJ/mol

reactant: C=CC(CCl)(N[CH:2]=[CH2:1])[NH:3]C
product: C=C[C@]1(CCl)N[C@H:2]([CH3:1])[N:3]1C
bonds: broken N3-H4; formed C1-H4, C2-N3
barrier: 303 ± 3 kJ/mol
reaction energy: +20 ± 3 kJ/mol

reactant: C=C[NH:1][C:2](CCl)(NC)[CH:3]=C
product: C=C[NH2:1].C=[C:3]=[C:2](CCl)NC
bonds: broken N1-C2, C3-H4; formed N1-H4
barrier: 304 ± 3 kJ/mol
reaction energy: +115 ± 3 kJ/mol

reactant: C[C:1]1(F)[O:2]C(F)=N[CH2:3][S:4]1
product: C[C:1](F)=[S:4].FC(N=[CH2:3])=[O:2]
bonds: broken C1-O2, C3-S4
barrier: 130 ± 3 kJ/mol
reaction energy: +87 ± 3 kJ/mol

reactant: C[C:1]1([F:2])SCN=[C:4](F)[O:3]1
product: C[C:1](SCN=[C:4](F)[F:2])=[O:3]
bonds: broken C1-F2, O3-C4; formed F2-C4
barrier: 233 ± 3 kJ/mol
reaction energy: +12 ± 3 kJ/mol

reactant: FC1=NCS[C:2]([CH3:1])([F:3])O1
product: FC1=NCS[C:2](=[CH2:1])O1.[FH:3]
bonds: broken C1-H4, C2-F3; formed F3-H4
barrier: 264 ± 3 kJ/mol
reaction energy: +87 ± 3 kJ/mol

reactant: COCC[N+](=[CH2:1])[BH-:2](C)[CH3:3]
product: COCCN([CH2:1][CH3:3])[BH:2]C
bonds: broken B2-C3; formed C1-C3
barrier: 195 ± 3 kJ/mol
reaction energy: -106 ± 3 kJ/mol

reactant: C[BH-:3](C)[N+](CCO[CH3:2])=[CH2:1]
product: C[B:3](C)N1CCO[CH2:2][CH2:1]1.[H:4][H:5]
bonds: broken C2-H4, B3-H5; formed C1-C2, H4-H5
barrier: 250 ± 3 kJ/mol
reaction energy: -84 ± 3 kJ/mol

reactant: COCC[N+:2]([BH-](C)[CH3:3])=[CH2:1]
product: COCC[N+:2]1([CH3:1])[BH-](C)[CH2:3]1
bonds: broken C3-H4; formed C1-H4, N2-C3
barrier: 307 ± 9 kJ/mol
reaction energy: +22 ± 3 kJ/mol

reactant: C=[N+:1]([CH2:2]COC)[BH-:3](C)C
product: C=[N:1][B:3](C)C.COC[CH3:2]
bonds: broken N1-C2, B3-H4; formed C2-H4
barrier: 351 ± 3 kJ/mol
reaction energy: -43 ± 3 kJ/mol

reactant: C[BH-](C)[N+](=[CH2:1])[CH2:2][CH2:3][O:4][CH3:5]
product: C[BH-](C)[N+]([CH2:1][CH3:5])=[CH2:2].[CH2:3]=[O:4]
bonds: broken C2-C3, O4-C5; formed C1-C5
barrier: 362 ± 9 kJ/mol
reaction energy: +42 ± 3 kJ/mol

reactant: C=[N+](CCOC)[BH-:2]([CH3:1])[CH3:3]
product: C=[N+](CCOC)[BH-:2]=[CH2:3].[CH4:1]
bonds: broken C1-B2, C3-H4; formed C1-H4
barrier: 378 ± 3 kJ/mol
reaction energy: +128 ± 3 kJ/mol

reactant: C[C@:1]1([OH:2])OC[C@H]2[N:3]=[C:4]21
product: C[C:1](OCC1[NH:3][C:4]1)=[O:2]
bonds: broken C1-C4, O2-H5; formed N3-H5
barrier: 145 ± 2 kJ/mol
reaction energy: +5 ± 2 kJ/mol

reactant: C[C@@:1]1([OH:2])C2=N[C@@H]2C[O:3]1
product: C[C:1](C1=NC1C[OH:3])=[O:2]
bonds: broken C1-O3, O2-H4; formed O3-H4
barrier: 163 ± 2 kJ/mol
reaction energy: -74 ± 2 kJ/mol

reactant: C[C@@:1]1(O)C2=N[C@@H:4]2[CH2:3][O:2]1
product: C/[C:1](O)=C1N=[CH:4]/1.[O:2]=[CH2:3]
bonds: broken C1-O2, C3-C4
barrier: 200 ± 2 kJ/mol
reaction energy: +109 ± 2 kJ/mol

reactant: O[C@:2]1([CH3:1])C2=N[C@@H]2C[O:3]1
product: O[C:2](C1=NC1C[OH:3])=[CH2:1]
bonds: broken C1-H4, C2-O3; formed O3-H4
barrier: 215 ± 3 kJ/mol
reaction energy: -50 ± 2 kJ/mol

reactant: C=CC(/C(BO)=C(/OS)[SH:2])=[O:1]
product: C=C/C(=C(\BO)C(OS)=[S:2])[OH:1]
bonds: broken S2-H3; formed O1-H3
barrier: 5 ± 3 kJ/mol
reaction energy: -50 ± 3 kJ/mol

reactant: C=CC(=O)/[C:1](BO)=C(\S)O[SH:2]
product: C=CC(=O)[CH:1](BO)C(=[SH+])O[S-:2]
bonds: broken S2-H3; formed C1-H3
barrier: 112 ± 3 kJ/mol
reaction energy: +54 ± 3 kJ/mol

reactant: C=CC(=O)/C(BO)=[C:1](\[SH:2])[O:3]S
product: C=CC(=O)C(BO)=[C:1]=[S:2].S[OH:3]
bonds: broken C1-O3, S2-H4; formed O3-H4
barrier: 176 ± 3 kJ/mol
reaction energy: +11 ± 3 kJ/mol

reactant: O=C([CH:2]=[CH2:1])/[C:3](BO)=C(/OS)[SH:4]
product: O=C1[CH2:2][CH2:1][C:3]1(BO)C(OS)=[S:4]
bonds: broken S4-H5; formed C1-C3, C2-H5
barrier: 205 ± 9 kJ/mol
reaction energy: -44 ± 3 kJ/mol

reactant: O=C(/C(B[OH:3])=C(\S)OS)[CH:2]=[CH2:1]
product: O=C1/C(=C(\S)OS)B[O:3][CH:2]1[CH3:1]
bonds: broken O3-H4; formed C1-H4, C2-O3
barrier: 257 ± 3 kJ/mol
reaction energy: -56 ± 3 kJ/mol